Computed reactions and their energies (gas phase, no zero-point energy; relative to separate molecules; closed-shell steps only; from a machine-learned potential, ±3 kJ/mol)

{"reactant": "C=CCSP.CC1(NO)[BH2-][NH2+]1", "reactions_kj_mol": [{"product": "CC(CSP)[NH+]1[BH2-]C1(C)NO", "reaction_energy": -83, "type": "addition"}]}